Isomers, calculated energies in kcal/mol (electronic energies, gas phase; best shapes found; ±0.7 kcal/mol)

[C-]#[N+]CC(N)SC  0.0
CS[C@H](N)[C@@H]1C=N1  21.1
CS[C@@H]1N[C@@H]2N[C@@H]21  27.0

Cc1c(C(C)F)c[nH]c1Br  0.0
CC1=C(C(C)F)CN=C1Br  9.2
CC1=C([C@H](C)F)C=N[C@@H]1Br  12.1
CC1=C([C@H](C)F)C=N[C@H]1Br  12.3

OCCSc1ccco1  0.0
C#CCC(=O)OCCS  18.2
C#CCC(=O)SCCO  22.9
C#CCC1(O)OCCS1  22.9
C#C/C=C(/O)SCCO  38.5
OCCSC1C=C=CO1  72.5

COC(=O)CSC(C)=O  0.0
COC(=O)COC(C)=S  13.1
C=C(O)SCC(=O)OC  16.8
C=C1OC(O)(OC)CS1  25.5
COC1=CSC(C)(O)O1  28.6

CN(C)CSC(=O)CCCl  0.0
CCN(C)SC(=O)CCCl  5.5
CN(C)CS/C(O)=C\CCl  20.2

COC(=O)CSC(=O)COC(F)(F)F  0.0
O=C(COC(=O)CS)COC(F)(F)F  6.7
COC(=O)CS/C(O)=C\OC(F)(F)F  20.3
CO/C(O)=C/SC(=O)COC(F)(F)F  22.2
CO/C(O)=C\SC(=O)COC(F)(F)F  26.9

C=[O+]CC(F)(F)F  0.0
C=[O+]C(F)(F)CF  6.6
FCOC[C+](F)F  19.1

OC/C=C/N=[NH+]/[Al-]([Cl])([Cl])[Cl]  0.0
OCCC=[N+]=[N][Al-]([Cl])([Cl])[Cl]  0.6
[Cl][Al-]([Cl])([Cl])[NH+]1N=CCCO1  11.8
[Cl][Al-]([Cl])([Cl])/[N]=[N+]1/CCCO1  20.1

CS(=O)CSC(=O)Cc1ccco1  0.0
C[S+](O)[CH-]SC(=O)Cc1ccco1  25.1
C=C=CC(=O)CC(=O)SCS(C)=O  25.9
[CH2-][S+]1CSC(O)(Cc2ccco2)O1  27.0
[CH2-][S+](O)CSC(=O)Cc1ccco1  29.6
C[S+]1[CH-]SC(O)(Cc2ccco2)O1  30.2
CS(=O)CSC(=O)C=C=C/C=C\O  34.1

C=CC(=S)C(=O)C=O  0.0
C=C1C(=S)C(=O)C1O  10.1
C=C=C(S)C(=O)C=O  11.1
C=C=C1SC(O)C1=O  11.8